Calculated barriers (gas phase, no zero-point energy; ±0.6 kcal/mol)

C[C@@H]1O[C@@]1(Br)[C@@H](O)Cl
* C[C@H](O)[C@@](Cl)(Br)C=O, activation energy 37.1 kcal/mol
* C[C@@H]1O[C@@]1(Br)C=O.Cl, activation energy 38.3 kcal/mol
* C=C[C@](O)(Br)[C@@H](O)Cl, activation energy 58.2 kcal/mol
* Br.CC1O/C1=C(\O)Cl, activation energy 58.8 kcal/mol
* CC(O)/C(Br)=C(\O)Cl, activation energy 73.2 kcal/mol